Isomers by computed energy, kcal/mol (gas phase, no zero-point energy; best shapes found; ±0.8 kcal/mol)

O=C1CC(=O)N(CCl)C(=O)N1  0.0
O=c1cc(O)[nH]c(=O)n1CCl  8.5
O=c1cc(O)n(CCl)c(=O)[nH]1  9.8
O=C1CC(O)=NC(=O)N1CCl  13.4
O=C1CC(=O)N(CCl)C(O)=N1  19.1
CC(=O)N(CCl)C(=O)N=C=O  20.0
O=C=NC(=O)CC(=O)NCCl  20.6
O=C=CC(=O)NC(=O)NCCl  34.2

O[C@H]1NOC[C@]1(O)F  0.0
OCC(O)(F)/C=N\O  1.4
COC(NO)C(=O)F  7.2
ON[C@H]1OC[C@]1(O)F  18.7